Computed barriers for different R in [R]CN=C=S with cyanomethanide (hydrogen transfer between molecules) (gas phase, no zero-point energy; relative to the pair in contact; products in contact; lowest routes found; ±0.7 kcal/mol)

R = difluoromethyl: FC(F)CN=C=S.[CH2-]C#N → CC#N.FC(F)/C=N\[C-]=S

R,barrier relative to R = H / kcal/mol,reaction energy / kcal/mol
propynyl,-6.7,-11.8
2-thienyl,-5.4,-13.2
4-methylphenyl,-5.1,-11.6
difluoromethyl,-2.6,-6.3
H,0.0,+2.0
methoxy,+0.4,+1.6
cyclopropyl,+0.9,+2.6
2-hydroxyethyl,+3.7,+11.1
(R = H: 11.4 kcal/mol)